Computed reactions, easiest found (gas phase, electronic energies; products apart; closed-shell steps only; ±3 kJ/mol)

reactant: C[C@@H](O)[C@](O)(CN)CCO
product: C=C.CC(O)C(=O)CN.O
barrier: 275 kJ/mol
reaction energy: 120 kJ/mol

reactant: C[C@@H](O)[C@](O)(CN)CCO
product: C=CC(O)(CN)CCO.O
barrier: 307 kJ/mol
reaction energy: 77 kJ/mol

reactant: C[C@@H](O)[C@](O)(CN)CCO
product: C=O.C[C@@H](O)[C@](C)(O)CN
barrier: 314 kJ/mol
reaction energy: 81 kJ/mol

reactant: C[C@@H](O)[C@](O)(CN)CCO
product: CC(O)/C(=C/CO)CN.O
barrier: 329 kJ/mol
reaction energy: 85 kJ/mol

reactant: C[C@@H](O)[C@](O)(CN)CCO
product: CCO.NCC(=O)CCO
barrier: 387 kJ/mol
reaction energy: 68 kJ/mol

reactant: C[C@@H](O)[C@](O)(CN)CCO
product: CC(O)C(=O)CN.CCO
barrier: 388 kJ/mol
reaction energy: 61 kJ/mol

reactant: C[C@@H](O)[C@](O)(CN)CCO
product: CC(O)C(=O)CCO.CN
barrier: 418 kJ/mol
reaction energy: 61 kJ/mol

reactant: C[C@@H](O)[C@](O)(CN)CCO
product: C=CO.NCC(O)CCO
barrier: 445 kJ/mol
reaction energy: 120 kJ/mol


reactant: CNC/C(=C/SC)OC
product: C=C(CNC)OC.C=S
barrier: 322 kJ/mol
reaction energy: 102 kJ/mol